Lowest calculated barriers found (electronic energies, gas phase; reactants and products apart; closed-shell steps only)

{"reactant": "C=C1NC(=O)/C1=C\\N", "reactions_kcal_mol": [{"product": "C=C1NC(O)=C1C=N", "barrier": 26, "reaction_energy": 23, "error": 1, "type": "[1,5] hydrogen shift"}, {"product": "C=C=C(C=N)C(=N)O", "barrier": 50, "reaction_energy": 16, "error": 1}, {"product": "C=C1NC(=O)C1C=N", "barrier": 62, "reaction_energy": 3, "error": 1, "type": "[1,3] hydrogen shift"}]}

* * *

{"reactant": "COC1(CS)OCCS1", "reactions_kcal_mol": [{"product": "CO/C(=C/S)OCCS", "barrier": 57, "reaction_energy": 20, "error": 1}, {"product": "CO.S/C=C1/OCCS1", "barrier": 63, "reaction_energy": 21, "error": 1, "type": "loss of methanol"}, {"product": "COCC1(S)OCCS1", "barrier": 73, "reaction_energy": 9, "error": 1}, {"product": "CO/C(=C\\S)SCCO", "barrier": 74, "reaction_energy": 17, "error": 1}, {"product": "CO/C(CS)=[O+]\\CC[S-]", "barrier": 79, "reaction_energy": 73, "error": 2, "type": "ring opening"}, {"product": "C=COC(S)(CS)OC", "barrier": 83, "reaction_energy": 21, "error": 2}]}

* * *

{"reactant": "O=C1O[C@@H](F)[C@]12CN2", "reactions_kcal_mol": [{"product": "O=C=C1CN1.O=CF", "barrier": 52, "reaction_energy": 37, "error": 1, "type": "retro-[2+2] cycloaddition"}, {"product": "F/C=C1/CN1.O=C=O", "barrier": 53, "reaction_energy": 2, "error": 1, "type": "retro-[2+2] cycloaddition"}, {"product": "C=C1NC(=O)OC1F", "barrier": 63, "reaction_energy": -40, "error": 2}]}

* * *

{"reactant": "O=C1C=C1C=C=S", "reactions_kcal_mol": [{"product": "O=C=CC1=CC1=S", "barrier": 23, "reaction_energy": -8, "error": 1}, {"product": "S=C1C=C2C=C2O1", "barrier": 31, "reaction_energy": 29, "error": 1, "type": "ring closure (ring of 5)"}, {"product": "OC1=CC1=C=C=S", "barrier": 59, "reaction_energy": 21, "error": 1, "type": "[1,5] hydrogen shift"}]}

* * *

{"reactant": "C#C[C@@H]1C[C@]1(N)O", "reactions_kcal_mol": [{"product": "C=C=CCC(N)=O", "barrier": 22, "reaction_energy": -34, "error": 1}, {"product": "C#CC1CC1=O.N", "barrier": 48, "reaction_energy": 25, "error": 1, "type": "loss of ammonia"}, {"product": "C#CC(C)C(N)=O", "barrier": 50, "reaction_energy": -35, "error": 1}]}

* * *

{"reactant": "C/C(O)=C1\\CP1.O=NC=C=CF", "reactions_kcal_mol": [{"product": "CC(=O)C1(/C(=C\\F)CN=O)CP1", "barrier": 8, "reaction_energy": -62, "error": 1, "type": "addition"}]}

* * *

{"reactant": "NBC/C=C\\S.NCC(S)CN", "reactions_kcal_mol": [{"product": "NBCCC(S)C(S)(CN)CN", "barrier": 86, "reaction_energy": -20, "error": 1, "type": "addition"}]}

* * *

{"reactant": "C[C@@H]1S[C@H]2[C@@H]1[C@@]2(N)S", "reactions_kcal_mol": [{"product": "C/C=C/C(N)(S)C=S", "barrier": 36, "reaction_energy": -10, "error": 2}, {"product": "C[C@H]1C[C@@H](C(N)=S)S1", "barrier": 48, "reaction_energy": -34, "error": 2}, {"product": "C[C@@H]1S[C@@H]2C(=N)[C@H]12.S", "barrier": 55, "reaction_energy": 28, "error": 1, "type": "loss of hydrogen sulfide"}]}